Computed activation energies (gas phase, electronic energies)

From F[C@@]1(Cl)[C@H]2NS[C@@H]1N2
- F[C@]1(Cl)C=N[C@@H]1NS: barrier 208 ± 9 kJ/mol
- F[C@H]1NS[C@@H]2N[C@]12Cl: barrier 261 ± 3 kJ/mol
- F[C@@H]1SN[C@H]2N[C@]21Cl: barrier 304 ± 2 kJ/mol

From C/C=N/C(O)(O)C(C)C
- C/C=N/C(=O)C(C)C.O: barrier 177 ± 3 kJ/mol  (loss of water)
- C=CNC(O)(O)C(C)C: barrier 290 ± 3 kJ/mol  ([1,3] hydrogen shift)
- C/C=N/C(=O)O.CCC: barrier 340 ± 3 kJ/mol
- C.CC1CC=NC1(O)O: barrier 451 ± 3 kJ/mol  (loss of methane)

From CC1(C)OC=C(Cl)C1=O
- CC1(C)O/C1=C(\Cl)C=O: barrier 188 ± 3 kJ/mol  ([1,5] shift of a group)
- C=C(C)C(=O)C(Cl)C=O: barrier 308 ± 3 kJ/mol
- C=C(C)O/C=C(/Cl)C=O: barrier 368 ± 9 kJ/mol